Calculated barriers (gas phase, no zero-point energy; relative to separate molecules; closed-shell steps only)

reactant: CO/C(C)=C(/F)[C@:1]12C[O:2][C@H:3]1[O:4]2
product: CO/C(C)=C(/F)[C:1]1([CH:3]=[O:4])C[O:2]1
bonds: broken C1-O4, O2-C3; formed C1-O2
barrier: 147 ± 3 kJ/mol

reactant: CO/C(C)=C(/F)[C@@:1]12O[C@@H:4]1[O:3][CH2:2]2
product: CO/C(C)=C(/F)[C:1](O[CH:4]=[O:3])=[CH2:2]
bonds: broken C1-C4, C2-O3
barrier: 170 ± 9 kJ/mol

reactant: CO/C(C)=C(/F)[C@:1]12[CH2:2]O[C@H:3]1[O:4]2
product: CO/C(C)=C(/F)[C:1]([CH:3]1O[CH2:2]1)=[O:4]
bonds: broken C1-C2, C3-O4; formed C2-C3
barrier: 187 ± 3 kJ/mol

reactant: C/C(=C(\F)[C@]12[CH2:2][O:3][C@H:4]1[O:5]2)[O:1]C
product: CC1=C(F)C([CH:4]=[O:3])([O-:5])[CH2:2][O+:1]1C
bonds: broken C2-O3, C4-O5; formed O1-C2
barrier: 191 ± 3 kJ/mol

reactant: C/C(=C(\F)[C@:3]12CO[C@H]1[O:4]2)[O:2][CH3:1]
product: CC(/C(F)=[C:3]1/COC1[O:4][CH3:1])=[O:2]
bonds: broken C1-O2, C3-O4; formed C1-O4
barrier: 266 ± 3 kJ/mol

---

reactant: C1CC1S[NH2:2].S=[C:1](Br)C1CS1
product: [S-][C@:1](Br)([C@@H]1CS1)[NH2+:2]SC1CC1
bonds: formed C1-N2
barrier: 50 ± 3 kJ/mol

reactant: C1CC1S[NH2:3].S=C(Br)C1[CH2:1][S:2]1
product: S=C(Br)C([CH2:1][NH:3]SC1CC1)[SH:2]
bonds: broken C1-S2, N3-H4; formed C1-N3, S2-H4
barrier: 186 ± 3 kJ/mol

reactant: NS[CH:3]1C[CH2:4]1.S=C(Br)[CH:1]1C[S:2]1
product: N/[S+]=[CH:3]\C[CH2:4][S:2]C/[CH:1]=C(/[S-])Br
bonds: broken C1-S2, C3-C4; formed S2-C4
barrier: 239 ± 11 kJ/mol

---

reactant: CC1=C[O:1][CH2:2][CH:3](N)[C:4]1=S
product: CC(C=[O:1])=[C:4]=S.N[CH:3]=[CH2:2]
bonds: broken O1-C2, C3-C4
barrier: 255 ± 3 kJ/mol

reactant: CC1=COC[CH:1](N)C1=[S:2]
product: CC1=COC[C:1](N)=C1[SH:2]
bonds: broken C1-H3; formed S2-H3
barrier: 279 ± 3 kJ/mol

reactant: CC1=[CH:1]O[CH2:2]C(N)C1=S
product: CC1=C([S-])C(N)[CH:2]=[O+][CH2:1]1
bonds: broken C2-H3; formed C1-H3
barrier: 341 ± 9 kJ/mol

---

reactant: C1O[C@@]12C[C@@H]2[PH2:1].O=C[C:2](S)=[O:3]
product: O=C[C@H:2](S)[O:3][PH:1][C@H]1C[C@]12CO2
bonds: broken P1-H4; formed P1-O3, H4-C2
barrier: 226 ± 3 kJ/mol

---

reactant: CC1=N/C(=[CH:1]\F)[CH2:2][S:3]1
product: CC(/N=C1/[CH:1](F)[CH2:2]1)=[S:3]
bonds: broken C2-S3; formed C1-C2
barrier: 261 ± 3 kJ/mol

reactant: F/C=C1/CSC([CH3:1])=[N:2]1
product: F/C=C1/CSC(=[CH2:1])[NH:2]1
bonds: broken C1-H3; formed N2-H3
barrier: 304 ± 2 kJ/mol

reactant: F/[CH:2]=C1/CSC([CH3:1])=N1
product: F[CH2:2]C1=NC(=[CH2:1])SC1
bonds: broken C1-H3; formed C2-H3
barrier: 396 ± 2 kJ/mol

reactant: F/C=C1/C[S:3][C:2]([CH3:1])=N1
product: F/C=C(/C[S:3][CH3:1])[N+]#[C-:2]
bonds: broken C1-C2, C2-S3; formed C1-S3
barrier: 462 ± 2 kJ/mol

---

reactant: C/[C:1](=N/[CH:2]1[CH2:3][CH2:4]1)C(N)=O
product: C[CH:1](/N=[CH:2]\[CH:3]=[CH2:4])C(N)=O
bonds: broken C2-C4, C3-H5; formed C1-H5
barrier: 200 ± 9 kJ/mol

reactant: C/[C:1](=N/C1CC1)[C:2](=O)[NH2:3]
product: C/[CH:1]=N/C1CC1.O=[C:2]=[NH:3]
bonds: broken C1-C2, N3-H4; formed C1-H4
barrier: 337 ± 3 kJ/mol

---

reactant: CC(=S)C1=[CH:1][CH2:2]C=C1
product: CC(=S)C1=CC=[CH:2][CH2:1]1
bonds: broken C2-H3; formed C1-H3
barrier: 113 ± 2 kJ/mol

reactant: C[C:1](C1=[CH:3]C[CH:4]=C1)=[S:2]
product: C[C@@:1]12C3=C[C@@H:4](C[C@@H:3]31)[S:2]2
bonds: formed C1-C3, S2-C4
barrier: 340 ± 9 kJ/mol

---

reactant: CC/N=C(\C)[C:1](F)([OH:2])[F:3]
product: CC/N=C(\C)[C:1](F)=[O:2].[FH:3]
bonds: broken C1-F3, O2-H4; formed F3-H4
barrier: 201 ± 3 kJ/mol

reactant: C/[C:3](=N\[CH2:2][CH3:1])C(O)(F)F
product: C[C:3](N=[CH2:2])(C(O)(F)F)[CH3:1]
bonds: broken C1-C2; formed C1-C3
barrier: 343 ± 9 kJ/mol